Isomers by computed energy, eV (electronic energies, gas phase; best shapes found; machine-learned potential, ±0.03 eV)

CC(=N)C(CF)C(C)=S < C=C(S)C(CF)C(C)=N < C=C(N)C(CF)C(C)=S < C=C(N)/C(CF)=C(/C)S < C=C([S-])C(CF)C(C)=[NH2+]
0.00, 0.16, 0.18, 0.25, 1.55